Computed reactant, transition state and product (electronic energies, gas phase; machine-learned potential, ±0.02 eV)

NC1(O)CCC=N1 → N.O=C1CCC=N1 (loss of ammonia)

Start (Å)
N -1.454 -0.452 1.446
C -0.531 -0.506 0.341
O -0.834 -1.629 -0.446
C -0.461 0.696 -0.613
C 1.014 0.737 -1.008
C 1.630 -0.011 0.145
N 0.830 -0.655 0.896
H -1.082 0.125 2.187
H -2.346 -0.080 1.151
H -0.906 -2.365 0.169
H -0.725 1.600 -0.065
H -1.144 0.571 -1.447
H 1.418 1.743 -1.116
H 1.213 0.200 -1.938
H 2.697 -0.036 0.334

Saddle point (Å), 1.75 eV above the start
N -1.440 -0.666 1.325
C -0.401 -0.615 0.188
O -0.711 -1.796 -0.363
C -0.452 0.630 -0.715
C 1.024 0.820 -1.065
C 1.681 0.150 0.116
N 0.930 -0.579 0.840
H -1.017 -0.647 2.246
H -2.207 -0.011 1.248
H -1.538 -1.704 0.754
H -0.811 1.501 -0.166
H -1.096 0.445 -1.568
H 1.325 1.860 -1.169
H 1.297 0.297 -1.983
H 2.735 0.257 0.348

Product (Å), -0.01 eV from the start
N -1.368 0.173 1.779
C -0.074 -1.263 -0.517
O -0.817 -2.199 -0.413
C -0.297 -0.004 -1.344
C 0.791 0.935 -0.847
C 1.630 0.006 -0.014
N 1.187 -1.178 0.175
H -0.684 -0.224 2.411
H -1.974 0.760 2.337
H -1.930 -0.605 1.455
H -1.308 0.358 -1.186
H -0.177 -0.260 -2.396
H 0.392 1.721 -0.204
H 1.380 1.407 -1.632
H 2.570 0.313 0.432

Changing bonds at start, saddle and product (Å; atoms numbered as listed): N1–C2 1.44, 1.54, 3.00; O3–H10 0.96, 1.39, 2.70; N1–H10 2.36, 1.19, 1.01